Calculated reactions, lowest barriers found (gas phase, electronic energies; products apart)

Reactant: CC/C(P)=C(\OC)SCCO
Product: C=CO.CCC(P)C(=S)OC
Barrier: 43.2 ± 0.8 kcal/mol
Reaction energy: +5.2 ± 0.8 kcal/mol

Reactant: CC/C(P)=C(\OC)SCCO
Product: CC[C@H]1P[C@]1(OC)SCCO
Barrier: 47.1 ± 2.1 kcal/mol
Reaction energy: -0.5 ± 0.8 kcal/mol

Reactant: CC/C(P)=C(\OC)SCCO
Product: CCC(=P)C(=S)OC.CCO
Barrier: 55.9 ± 0.8 kcal/mol
Reaction energy: +6.0 ± 0.8 kcal/mol

Reactant: CC/C(P)=C(\OC)SCCO
Product: C=O.CC/C(P)=C(\OC)SC
Barrier: 94.3 ± 0.8 kcal/mol
Reaction energy: +19.9 ± 0.8 kcal/mol

Reactant: C=C(O)OC1CCN1O
Product: CC(=O)OC1CCN1O
Barrier: 49.6 ± 0.6 kcal/mol
Reaction energy: -25.8 ± 0.6 kcal/mol

Reactant: C=C(O)OC1CCN1O
Product: C=COC(=C)O.C=NO
Barrier: 52.9 ± 2.1 kcal/mol
Reaction energy: +15.0 ± 0.6 kcal/mol

Reactant: C=C(O)OC1CCN1O
Product: C=C=O.OC1CCN1O
Barrier: 55.6 ± 0.6 kcal/mol
Reaction energy: +11.7 ± 0.7 kcal/mol

Reactant: C=C(O)OC1CCN1O
Product: C=C(O)OC(CC)N=O
Barrier: 62.0 ± 2.1 kcal/mol
Reaction energy: +1.0 ± 0.6 kcal/mol

Reactant: C=C(O)OC1CCN1O
Product: C=C.C=C(O)O/C=N\O
Barrier: 65.0 ± 0.6 kcal/mol
Reaction energy: +16.0 ± 0.6 kcal/mol

Reactant: C=C(O)OC1CCN1O
Product: C=C(O)OC1CC=N1.O
Barrier: 66.9 ± 0.6 kcal/mol
Reaction energy: -16.6 ± 0.6 kcal/mol

Reactant: C=C(O)OC1CCN1O
Product: C=C(O)OC1=NCC1.O
Barrier: 69.2 ± 0.6 kcal/mol
Reaction energy: -25.2 ± 0.7 kcal/mol

Reactant: C=CC(C)(CO)COC
Product: C/C=C(\C)COC.C=O
Barrier: 44.7 ± 0.4 kcal/mol
Reaction energy: +18.2 ± 0.4 kcal/mol

Reactant: C=CC(C)(CO)COC
Product: COC[C@]1(C)CO[C@@H]1C
Barrier: 69.9 ± 0.4 kcal/mol
Reaction energy: +5.3 ± 0.4 kcal/mol

Reactant: C=CC(C)(CO)COC
Product: COCC1(C)CCOC1
Barrier: 75.4 ± 0.4 kcal/mol
Reaction energy: -9.0 ± 0.4 kcal/mol

Reactant: C=CC(C)(CO)COC
Product: COC[C@]1(CO)C[C@@H]1C
Barrier: 86.6 ± 2.0 kcal/mol
Reaction energy: +4.5 ± 0.4 kcal/mol

Reactant: C=CC(C)(CO)COC
Product: C=CC(C)COC.C=O
Barrier: 94.1 ± 0.4 kcal/mol
Reaction energy: +20.8 ± 0.4 kcal/mol

Reactant: C[C@@]1(N)[C@@H](Br)NC(=O)[C@]1(C)O
Product: Br.C[C@@]1(N)C=NC(=O)[C@]1(C)O
Barrier: 32.8 ± 0.8 kcal/mol
Reaction energy: +29.2 ± 0.8 kcal/mol

Reactant: C[C@@]1(N)[C@@H](Br)NC(=O)[C@]1(C)O
Product: C[C@@]1(N)[C@@H](Br)N=C(O)[C@]1(C)O
Barrier: 53.3 ± 0.8 kcal/mol
Reaction energy: +12.8 ± 0.8 kcal/mol

Reactant: C[C@@]1(N)[C@@H](Br)NC(=O)[C@]1(C)O
Product: CC(=O)C(=O)N[C@H](Br)[C@@H](C)N
Barrier: 94.0 ± 0.8 kcal/mol
Reaction energy: +4.5 ± 0.8 kcal/mol